[1,3] hydrogen shift: 15 computed examples (gas phase, no zero-point energy; closed-shell steps only)

reaction energy, barrier in eV
- O=P(O)(O)C[SiH3] → O=P([O-])([OH2+])C[SiH3]: 1.38 ± 0.02, 1.92 ± 0.02
- C#CCP(=O)(O)O → C#CC=P(O)(O)O: 1.44 ± 0.02, 2.53 ± 0.02
- CN(C)CC(C)(N)[O-] → CN(C)[CH-]C(C)(N)O: 1.24 ± 0.03, 1.87 ± 0.02
- CC(N)([O-])CC(F)F → CC(N)(O)[CH-]C(F)F: 0.82 ± 0.03, 1.63 ± 0.03
- C=C(CC)/C(C)=C/NC → C=C(CC)C(C)/C=N/C: -0.02 ± 0.03, 2.93 ± 0.03
- CCCC(C)C(C)=O → CCC/C(C)=C(\C)O: 0.48 ± 0.01, 3.18 ± 0.01
- O=P(O)(O)CCO → OCC=P(O)(O)O: 1.73 ± 0.02, 2.80 ± 0.02
- COC(=O)CP(=O)(O)O → COC(=O)CP(=O)([O-])[OH2+]: 1.24 ± 0.03, 1.94 ± 0.03
- CC(N)([O-])Cc1ccccc1 → [CH2-]C(N)(O)Cc1ccccc1: 1.27 ± 0.03, 1.87 ± 0.03
- C#CCCC(C)(N)[O-] → C#CCCC([CH2-])(N)O: 1.26 ± 0.02, 1.85 ± 0.02
- O=C(CF)P1CC1 → O/C(=C/F)P1CC1: 0.55 ± 0.02, 3.00 ± 0.02
- O=P(O)(O)CCl → OP(O)(O)=CCl: 1.84 ± 0.02, 2.74 ± 0.02
- N=C=C=C(N)SNS → N=C=CC(=N)SNS: -0.55 ± 0.02, 1.93 ± 0.02
- CC(=O)/C(N)=N\CCN → CC(=O)C(=N)NCCN: -0.24 ± 0.03, 1.98 ± 0.03
- CC(N)([O-])CBr → CC(N)(O)[CH-]Br: 0.94 ± 0.02, 1.61 ± 0.02